Loss of hydrogen cyanide, calculated (gas phase, electronic energies; products apart; closed-shell steps only; ±0.6 kcal/mol)

barrier, reaction energy in kcal/mol
C=NNC(=O)CCNC>>C#N.CNCCC(=N)O  51.5  -3.3
CCC(C)(Cl)C=N>>C#N.CCC(C)Cl  99.8  +8.9
C=NC(O)=C=S>>C#N.OC#CS  48.8  +21.4
CN[SiH2]OC=N>>C#N.CN[SiH2]O  67.2  +11.9
C=NN1CC(ONC=O)=C1C>>C#N.CC1=NCC1ONC=O  34.4  -21.8
C=NNC(=O)CCNC>>C#N.CNCCC(N)=O  79.3  -15.5
C=NC(F)C(=O)CO>>C#N.OC/C(O)=C\F  56.1  +17.9
C=NB1CCOC1O>>C#N.OC1BCCO1  49.0  +37.5